Loss of water, calculated (gas phase, no zero-point energy; products apart; closed-shell steps only)

barrier, reaction energy in kcal/mol
CO[C@]1(Cl)CO[C@@H](C)N1O | COC1(Cl)COC(C)=N1.O | 55 ± 1 | -42 ± 1
N=C1C(O)(O)NOC1(O)Cl | N=C1C(=O)NOC1(O)Cl.O | 43 ± 1 | +5 ± 1
C=C(CCCC)C(C)(O)O | C=C(O)C(=C)CCCC.O | 66 ± 1 | +16 ± 1
C=C1NCCCC1(O)O | C=C1NCCCC1=O.O | 42 ± 1 | +8 ± 1
C[C@H]1C[C@@](N)(O)[C@@H]1C | CC1=C(N)CC1C.O | 61 ± 1 | +17 ± 1
CO[C@H](O)[C@@H](C)[C@H](C)Cl | CO/C=C(/C)C(C)Cl.O | 69 ± 1 | +18 ± 1
CC1=NC(N)(O)CC=C1O | CC1=NC(=N)CC=C1O.O | 49 ± 1 | +11 ± 1
CC1(C)C(O)CN1O | CC1(C)N=CC1O.O | 63 ± 1 | -19 ± 1
C=NN(CF)P(C)N(O)CC | C=NN(CF)P(=C)=NCC.O | 56 ± 2 | +5 ± 1
C=C(/N=C/C(C)(N)O)OC | C=C(/N=C/C(C)=N)OC.O | 56 ± 1 | +17 ± 1
CC1=NCCC1(N)O | CC1=C(N)CC=N1.O | 58 ± 1 | +14 ± 1
C[C@]1(Cl)C(=C=N)COC[C@H]1O | CC1(Cl)C=COCC1=C=N.O | 80 ± 1 | +8 ± 1
OC1C=C/C(=N\[SiH3])CN1 | O.[SiH3]/N=C1\C=CC=NC1 | 50 ± 1 | +9 ± 1